Isomers, calculated energies in kcal/mol (gas phase, electronic energies; best shapes found; from a machine-learned potential, ±0.7 kcal/mol)

isomer,energy
CSC/[O+]=C(/C)O,0.0
C[SH+]COC(C)=O,2.7
CC(=O)[S+](C)CO,9.4
CSC[OH+]C(C)=O,20.1

---

isomer,energy
CC1(N)N=C(C#CO)[SiH2]CN1,0.0
CC(=N)NC[SiH2]C(=N)C#CO,1.0
CC(=N)/N=C(/C#CO)[SiH2]CN,7.1

---

isomer,energy
C=C1CC12CCN=NS2,0.0
C1=C2CC23CCN1NS3,18.5
S=NN1CCC2=C(C2)C1,26.7

---

isomer,energy
NSBc1cc(S)sc1O,0.0
NSBC(=C=O)C=C(S)S,17.1
NSB/C(C=O)=C/C(=S)S,22.7
NSBC1=CC(S)(S)C1=O,30.9
NSBc1cc([SH2+])sc1[O-],39.8
NSBC1=C(O)C1C(=S)S,52.3